Loss of hydrogen fluoride: 10 computed examples (gas phase, electronic energies; products apart; closed-shell steps only; ±0.6 kcal/mol)

(barrier, reaction energy; kcal/mol)
CNC(F)(C#N)OC → C/N=C(/C#N)OC.F: 38, 10
C#C[C@](N)(F)O[C@H](C)O → C#CC(=N)OC(C)O.F: 42, 4
F[C@H]1CN[C@@H](F)O1 → F.O=CC/N=C/F: 48, 23
N#CCCCCF → C=CCCC#N.F: 63, 14
CN1CC1(C)/C(O)=C/F → CN1CC1(C)C=C=O.F: 63, 4
FCCCCc1cccs1 → C=CCCc1cccs1.F: 63, 13
O=C[C@]1(F)CO[C@@H]1[SiH3] → F.O=CC1=COC1[SiH3]: 64, 7
CSC(C)P(C)F → C=PC(C)SC.F: 68, 41
CP(C)CCCC(F)F → CP(C)CC/C=C\F.F: 69, 22
CSC(C)C(F)=C=S → CSC(C)=C=C=S.F: 72, 6